Calculated reactions, lowest barriers found (gas phase, electronic energies; reactants and products apart; from a machine-learned potential)

reactant: C#CC=O.C#N
product: N=CC=C=C=O
barrier: 33.3 ± 0.4 kcal/mol
reaction energy: -15.1 ± 0.4 kcal/mol

reactant: C#CC=O.C#N
product: C1=CN=COC=1
barrier: 34.9 ± 0.4 kcal/mol
reaction energy: 6.5 ± 0.5 kcal/mol

reactant: C#CC=O.C#N
product: C=NC=C=C=O
barrier: 39.2 ± 0.4 kcal/mol
reaction energy: -9.8 ± 0.4 kcal/mol

reactant: C#CC=O.C#N
product: N#CC=C=CO
barrier: 46.2 ± 0.4 kcal/mol
reaction energy: -22.4 ± 0.4 kcal/mol

reactant: C#N.O=C[SiH3]
product: C1=N[SiH2]CO1
barrier: 29.5 ± 0.4 kcal/mol
reaction energy: -44.2 ± 0.4 kcal/mol

reactant: C#N.O=C[SiH3]
product: C=N[SiH2]C=O
barrier: 49.2 ± 0.4 kcal/mol
reaction energy: -21.5 ± 0.3 kcal/mol

reactant: C#N.O=C[SiH3]
product: N#C[SiH3].[C-]#[O+].[H][H]
barrier: 60.6 ± 0.3 kcal/mol
reaction energy: -9.0 ± 0.4 kcal/mol

reactant: C#N.O=C[SiH3]
product: C=NC1O[SiH2]1
barrier: 61.5 ± 0.5 kcal/mol
reaction energy: -15.4 ± 0.4 kcal/mol

reactant: C#N.O=C[SiH3]
product: C=NOC=[SiH2]
barrier: 64.0 ± 0.4 kcal/mol
reaction energy: 47.0 ± 0.4 kcal/mol

reactant: C#N.COc1ccc(C=O)cc1
product: COC1=CC(C#N)/C(=C\O)C=C1
barrier: 42.4 ± 0.8 kcal/mol
reaction energy: 11.3 ± 0.8 kcal/mol

reactant: C#N.COc1ccc(C=O)cc1
product: CO[C@]12C=C[C@](C=O)(C=C1)C=N2
barrier: 44.9 ± 0.8 kcal/mol
reaction energy: 28.9 ± 0.9 kcal/mol

reactant: C#N.COc1ccc(C=O)cc1
product: COC1=C[C@@H]2C=N[C@H]1C=C2C=O
barrier: 49.6 ± 0.8 kcal/mol
reaction energy: 21.2 ± 0.9 kcal/mol

reactant: C#N.COc1ccc(C=O)cc1
product: CO[C@]1(C#N)C=C[C@H](C=O)C=C1
barrier: 57.8 ± 0.8 kcal/mol
reaction energy: 19.3 ± 0.8 kcal/mol

reactant: C#N.COc1ccc(C=O)cc1
product: CO[C@H]1C=C[C@@](C#N)(C=O)C=C1
barrier: 62.4 ± 0.8 kcal/mol
reaction energy: 20.5 ± 0.9 kcal/mol

reactant: C#N.COc1ccc(C=O)cc1
product: COC1=CC/C(=C\OC#N)C=C1
barrier: 72.1 ± 0.8 kcal/mol
reaction energy: 31.2 ± 0.9 kcal/mol

reactant: C#N.O=COC(F)(F)F
product: O=C/N=C\OC(F)(F)F
barrier: 49.8 ± 0.6 kcal/mol
reaction energy: -2.5 ± 0.6 kcal/mol

reactant: C#N.CP(C)C=O
product: [C-]#[N+]C(O)P(C)C
barrier: 52.1 ± 0.5 kcal/mol
reaction energy: 1.7 ± 0.5 kcal/mol

reactant: C#N.O=CC1CC1
product: N=COC=C1CC1
barrier: 49.0 ± 0.5 kcal/mol
reaction energy: 11.8 ± 0.5 kcal/mol

reactant: C#N.O=CC1CC1
product: C1=COC=NCC1
barrier: 57.3 ± 0.5 kcal/mol
reaction energy: -15.6 ± 0.5 kcal/mol

reactant: C#N.O=CC1CC1
product: N=C[C@@H]1C[C@@H]1C=O
barrier: 93.9 ± 0.6 kcal/mol
reaction energy: -9.1 ± 0.5 kcal/mol

reactant: C#N.O=CCCl
product: N=CO/C=C\Cl
barrier: 39.0 ± 0.4 kcal/mol
reaction energy: -2.6 ± 0.4 kcal/mol

reactant: C#N.O=CCCl
product: [C-]#[N+]C(O)CCl
barrier: 56.2 ± 0.5 kcal/mol
reaction energy: 0.0 ± 0.4 kcal/mol

reactant: C#N.O=CCCl
product: C=NO/C=C\Cl
barrier: 61.9 ± 0.4 kcal/mol
reaction energy: 34.0 ± 0.4 kcal/mol

reactant: C#N.O=CCCl
product: C=NC(=O)CCl
barrier: 66.9 ± 0.5 kcal/mol
reaction energy: -12.5 ± 0.4 kcal/mol

reactant: C#N.CSC=O
product: CSC(O)C#N
barrier: 49.1 ± 0.4 kcal/mol
reaction energy: -6.4 ± 0.4 kcal/mol

reactant: C#N.CSC=O
product: CS/C=N\C=O
barrier: 50.2 ± 0.5 kcal/mol
reaction energy: -6.7 ± 0.4 kcal/mol

reactant: C#N.CSC=O
product: CS.N#CC=O
barrier: 59.1 ± 0.4 kcal/mol
reaction energy: 12.8 ± 0.4 kcal/mol

reactant: C#N.CSC=O
product: C/N=C\OC=S
barrier: 64.7 ± 0.4 kcal/mol
reaction energy: 8.0 ± 0.4 kcal/mol

reactant: C#N.CSC=O
product: N=COC1CS1
barrier: 68.0 ± 0.4 kcal/mol
reaction energy: 5.0 ± 0.4 kcal/mol

reactant: F.O=CCF
product: OC(F)CF
barrier: 36.9 ± 0.3 kcal/mol
reaction energy: -13.3 ± 0.3 kcal/mol

reactant: F.O=CCF
product: O=C(F)CF.[H][H]
barrier: 64.4 ± 0.3 kcal/mol
reaction energy: 5.6 ± 0.3 kcal/mol

reactant: F.O=CCF
product: CF.O=CF
barrier: 68.7 ± 0.4 kcal/mol
reaction energy: -3.9 ± 0.3 kcal/mol

reactant: F.O=Cc1ccc(Cl)cc1
product: OC(F)c1ccc(Cl)cc1
barrier: 34.3 ± 0.7 kcal/mol
reaction energy: -6.3 ± 0.7 kcal/mol

reactant: F.O=Cc1ccc(Cl)cc1
product: O/C=C1/C=CC(Cl)=CC1F
barrier: 35.0 ± 0.7 kcal/mol
reaction energy: 23.9 ± 0.7 kcal/mol

reactant: F.O=Cc1ccc(Cl)cc1
product: O=CC1=CC=C(Cl)CC1F
barrier: 62.5 ± 0.7 kcal/mol
reaction energy: 17.9 ± 0.7 kcal/mol

reactant: F.O=Cc1ccc(Cl)cc1
product: O=C[C@@H]1C=CC(Cl)=C[C@H]1F
barrier: 63.9 ± 0.7 kcal/mol
reaction energy: 26.0 ± 0.7 kcal/mol

reactant: F.O=Cc1ccc(Cl)cc1
product: O=CC1=CCC(F)(Cl)C=C1
barrier: 64.4 ± 0.7 kcal/mol
reaction energy: 17.6 ± 0.7 kcal/mol

reactant: F.O=Cc1ccc(Cl)cc1
product: O=CC1=CC=C(Cl)C(F)C1
barrier: 64.7 ± 0.7 kcal/mol
reaction energy: 18.3 ± 0.7 kcal/mol

reactant: F.O=Cc1ccc(Cl)cc1
product: O=CC1(F)C=CC(Cl)=CC1
barrier: 66.1 ± 0.8 kcal/mol
reaction energy: 25.2 ± 0.7 kcal/mol

reactant: F.O=Cc1ccc(Cl)cc1
product: O=CC1=C[C@@H](F)[C@H](Cl)C=C1
barrier: 71.4 ± 0.7 kcal/mol
reaction energy: 22.2 ± 0.7 kcal/mol

reactant: C=C(C)C=O.F
product: C=C(C)C(O)F
barrier: 34.8 ± 0.4 kcal/mol
reaction energy: -6.4 ± 0.4 kcal/mol

reactant: C=C(C)C=O.F
product: CC(C)(F)C=O
barrier: 47.9 ± 0.4 kcal/mol
reaction energy: -12.0 ± 0.4 kcal/mol

reactant: C=C(C)C=O.F
product: CC(C=O)CF
barrier: 51.6 ± 0.4 kcal/mol
reaction energy: -6.9 ± 0.4 kcal/mol

reactant: C=C(C)C=O.F
product: C=CC.O=CF
barrier: 65.6 ± 0.4 kcal/mol
reaction energy: 3.2 ± 0.4 kcal/mol

reactant: F.NCC=O
product: NCC(O)F
barrier: 35.3 ± 0.3 kcal/mol
reaction energy: -14.6 ± 0.3 kcal/mol